Isomers by computed energy, kcal/mol (gas phase, no zero-point energy; best shapes found; ±0.5 kcal/mol)

C=NC(=O)N=C=O  0.0
C=C(N=O)N=C=O  49.4
O=C=NC12CN1O2  80.0